Isomers, calculated energies in kcal/mol (gas phase, no zero-point energy; best shapes found; machine-learned potential, ±0.7 kcal/mol)

NC1(S)CCC(=O)NC1=O  0
N=C(O)C1(S)CCC(=O)N1  12
NC(=S)CCC(=O)/N=C/O  18
NC1(S)CCC(=O)N=C1O  19
CCC(=O)/N=C(/O)C(N)=S  20
[NH3+]C1([S-])CCC(=O)N=C1O  38

CC1=N[C@@H](C)[C@H](S)O1  0
CC(=O)NC/C=C/S  3
C=C1N[C@@H](C)[C@@H](S)O1  16
C=CC(S)OC(C)=N  18
C=CC(S)OC(=C)N  33

C[C@@H](O)[C@H]1OC(=S)O[C@@]1(C)Br  0
C=C(Br)[C@H](OC(=O)S)[C@@H](C)O  2
C[C@@]1(Br)O[C@]2(S)C[C@@H](O)[C@H]1O2  5
C[C@@H](O)C(=O)[C@](C)(Br)OC=S  16

CC(=O)/C=C/C1=C(N)CC1  0
C/C(O)=C/C#CCCC=N  18
CCC(=C=C=C(C)O)C=N  26
CC(N)(O)C#CC1=CCC1  36
CC(O)=C=C=C1CCC1N  40